Loss of methanol, calculated reaction energy and barrier (electronic energies, gas phase; products apart; closed-shell steps only; machine-learned potential, ±3 kJ/mol)

(reaction energy, barrier; kJ/mol)
COC1(N)CCN(C)C1>>CN1CCC(=N)C1.CO  +60  220
CC[C@H](OC)[C@@H](C#N)C(C)=O>>C/C=C/C(C#N)C(C)=O.CO  +79  309
CN[C@H](O)N[C@@H](N)OC>>CNC(O)/N=C\N.CO  +36  185
CO/C(=C/N)CC(F)OC>>CO.COC(F)C=C=CN  +143  317
CN/C(CO)=N/OCO>>CN/C(=C\O)N=O.CO  +142  311
COC1(N)CCN(C)C1>>CN1CC=C(N)C1.CO  +77  257
CC(C)[C@H](C#N)[C@@](C)(O)CO>>CC(=O)C(C#N)C(C)C.CO  +65  394
C=CC(NOC)OC(=O)OC>>C=CC(=N)OC(=O)OC.CO  -105  268
CO[C@](C)(N)P(N)[C@H](Cl)Br>>CC(=N)P(N)C(Cl)Br.CO  +54  215
COC(=S)C/C(N)=C/CO>>CO.OC/C=C1/CC(=S)N1  +111  316
CCN(S)CC(Cl)(OC)OC>>CCN(S)/C=C(\Cl)OC.CO  +106  320
COC1CP(C)NC1=O>>CO.Cp1ccc(=O)[nH]1  +56  277